Computed reactant, transition state and product (electronic energies, gas phase; ±0.02 eV)

N#CNCC(=O)O → N=C1NCC(=O)O1

Start (Å)
N 1.16 -0.57 0.14
C -0.26 -0.91 0.09
C -1.14 0.03 -0.73
O -2.01 -0.40 -1.44
O -0.93 1.35 -0.61
C 1.50 0.53 0.82
N 1.69 1.49 1.44
H 1.68 -0.70 -0.72
H -0.63 -0.93 1.11
H -0.36 -1.90 -0.33
H -0.24 1.56 0.03

Saddle point (Å), 1.87 eV above the start
N 1.09 -0.57 0.30
C -0.33 -0.97 -0.04
C -1.13 0.19 -0.72
O -2.21 -0.19 -1.16
O -0.59 1.34 -0.72
C 1.17 0.60 0.79
N 1.01 1.69 1.25
H 1.82 -0.84 -0.34
H -0.83 -1.27 0.88
H -0.25 -1.83 -0.70
H 0.34 2.03 0.43

Product (Å), -0.62 eV from the start
N 0.75 -0.41 0.53
C -0.31 -1.20 -0.04
C -1.29 -0.13 -0.46
O -2.39 -0.26 -0.89
O -0.69 1.09 -0.28
C 0.59 0.92 0.22
N 1.44 1.83 0.39
H 1.69 -0.75 0.62
H -0.78 -1.86 0.69
H -0.01 -1.78 -0.91
H 1.06 2.73 0.11

Changing bonds at start, saddle and product (Å; atoms numbered as listed): O5–H11 0.97, 1.63, 2.43; O5–C6 2.93, 2.43, 1.39; N7–H11 2.40, 1.11, 1.01